Reactions found by calculation (gas phase, no zero-point energy; reactants and products apart; closed-shell steps only; machine-learned potential)

CC[C@H:1]([CH3:2])[C@:3](C)(CC)N=[O:4] → CC/[C:3](C)=N\[OH:4].CC[CH:1]=[CH2:2] (fragmentation): broken C1-C3, C2-H5; formed O4-H5; barrier 42 ± 1 kcal/mol, energy change +6 ± 1 kcal/mol

CC[C@H](C)[C@@:1](C)(N=[O:4])[CH2:2][CH3:3] → CCC(C)/[C:1](C)=N\[OH:4].[CH2:2]=[CH2:3] (loss of ethylene): broken C1-C2, C3-H5; formed O4-H5; barrier 52 ± 1 kcal/mol, energy change +8 ± 1 kcal/mol

C(C12O[S+]1[CH-:4]2)=[CH2:3].Fc1nsos[nH][c:1]1=[S:2] → FC1=NSOSN[C:1]12[S:2][CH:4]1[S+]3OC31[CH-][CH2:3]2 ([4+2] cycloaddition): formed C1-C3, S2-C4; barrier 18 ± 1 kcal/mol, energy change -21 ± 1 kcal/mol

C=C[C:3]12O[S+:5]1[CH-:4]2.Fc1nsos[nH:1]c1=[S:2] → C=C[C:3]1([S:2]c2c(F)nsos[n:1]2)O[S:5][CH2:4]1 (two become one): broken N1-H6, C3-S5; formed S2-C3, H6-C4; barrier 21 ± 1 kcal/mol, energy change -12 ± 1 kcal/mol

Fc1nsos[nH:1]c1=[S:2].[CH-]1[S+]2OC12[CH:4]=[CH2:3] → Fc1nsos[n:1]c1[S:2][CH2:3][CH2:4]C12[CH-][S+]1O2 (addition): broken N1-H5; formed S2-C3, H5-C4; barrier 24 ± 1 kcal/mol, energy change -16 ± 1 kcal/mol

C(C12O[S+]1[CH-:4]2)=[CH2:3].F[c:1]1c(=S)[nH]sos[n:2]1 → F[C:1]12C(=S)NSOS[N:2]1[CH2:3][CH-]C13O[S+]1[CH:4]32 ([4+2] cycloaddition): formed C1-C4, N2-C3; barrier 24 ± 1 kcal/mol, energy change -21 ± 1 kcal/mol

C=C[C:3]12O[S+:5]1[CH-:4]2.Fc1nso[s:1][nH:2]c1=S → C=C[C:3]1([s+:1]2osnc(F)c([S-])[n:2]2)O[S:5][CH2:4]1 (two become one): broken N2-H6, C3-S5; formed S1-C3, H6-C4; barrier 26 ± 1 kcal/mol, energy change +9 ± 1 kcal/mol

CC/[C:3](=C\[CH3:4])C(N)[CH:2]=[CH2:1] → CC[C@@:3]1(C=[CH2:4])[C@@H](N)[C@@H:2]1[CH3:1] (rearrangement): broken C4-H5; formed C1-H5, C2-C3; barrier 55 ± 1 kcal/mol, energy change +6 ± 1 kcal/mol

CC/[C:3](C(N)[CH:2]=[CH2:1])=[CH:4]\C → CC[C@@:3]12[C@@H](N)[C@@H:2]1[CH2:1][C@H:4]2C (rearrangement): formed C1-C4, C2-C3; barrier 66 ± 2 kcal/mol, energy change +9 ± 1 kcal/mol

C=C[CH:1](N)/[C:2](CC)=[CH:3]/C → C=C[C@:1]1(N)[C@H:2](CC)[C@@H:3]1C (rearrangement): broken C1-H4; formed C1-C3, C2-H4; barrier 72 ± 1 kcal/mol, energy change +7 ± 1 kcal/mol

C=CC(N)/C(=C/[CH3:1])[CH2:2][CH3:3] → C=CC(N)C(C=[CH2:1])=[CH2:2].[CH4:3] (loss of methane): broken C1-H4, C2-C3; formed C3-H4; barrier 81 ± 2 kcal/mol, energy change +20 ± 1 kcal/mol

C=C[CH:1](/C(=C/[CH3:3])CC)[NH2:2] → C=C/[CH:1]=C(\C=[CH2:3])CC.[NH3:2] (loss of ammonia): broken C1-N2, C3-H4; formed N2-H4; barrier 81 ± 1 kcal/mol, energy change +9 ± 1 kcal/mol

C=C[CH:1](N)/C(CC)=[CH:2]/C → C=C[C:1](N)=C(CC)[CH2:2]C ([1,3] hydrogen shift): broken C1-H3; formed C2-H3; barrier 83 ± 1 kcal/mol, energy change -7 ± 1 kcal/mol

C1(=[O:1])[CH:2]([SH:4])[CH2:3]1 → C([OH:1])([CH:2]=[S:4])=[CH2:3] (rearrangement): broken C2-C3, S4-H5; formed O1-H5; barrier 13 ± 1 kcal/mol, energy change -24 ± 1 kcal/mol

O=C1[CH:1](S)[CH2:2]1 → [O-]C([CH:1]=[SH+])=[CH2:2] (ring opening): broken C1-C2; barrier 16 ± 1 kcal/mol, energy change +15 ± 2 kcal/mol

O=[C:1]1[CH:2](S)[CH2:3]1 → S[CH:2]=[CH2:3].[O+]#[C-:1] (retro-[2+1] cycloaddition): broken C1-C2, C1-C3; barrier 30 ± 1 kcal/mol, energy change -20 ± 1 kcal/mol

O=[C:1]1[CH:2]([SH:4])[CH2:3]1 → O=[C:1]([CH:2]=[CH2:3])[SH:4] (rearrangement): broken C1-C3, C2-S4; formed C1-S4; barrier 40 ± 1 kcal/mol, energy change -31 ± 1 kcal/mol

O=[C:1]1C[CH:2]1[SH:3] → O=[C:1]1C[CH-:2][SH+:3]1 ([1,2] shift of a group): broken C1-C2; formed C1-S3; barrier 42 ± 1 kcal/mol, energy change +35 ± 1 kcal/mol

C1=C(C([NH2:1])=[O:2])S1.FC1NC[CH:4]=[N:3]1 → F[C@@H]1NC[C@@H:4]([O:2]C(C2=CS2)=[NH:1])[NH:3]1 (addition): broken N1-H5; formed O2-C4, H5-N3; barrier 18 ± 1 kcal/mol, energy change -5 ± 1 kcal/mol

N#CO[C@:1]12[CH2:2][C@H:3]1[NH:4]2 → N#CO[C:1]([CH:3]=[CH2:2])=[NH:4] (rearrangement): broken C1-C2, C3-N4; barrier 18 ± 1 kcal/mol, energy change -62 ± 1 kcal/mol

C(#[N:1])[O:2][C@:3]12C[C@H]1[NH:4]2 → C(=[NH:1])=[O:2].C1C2[C:3]1=[N:4]2 (loss of isocyanic acid): broken O2-C3, N4-H5; formed N1-H5; barrier 21 ± 1 kcal/mol, energy change -6 ± 1 kcal/mol

N#CO[C@:1]12[CH2:2][C@H:3]1[NH:4]2 → N#CO[C:1](=[CH2:2])[CH:3]=[NH:4] (rearrangement): broken C1-N4, C2-C3; barrier 28 ± 1 kcal/mol, energy change -54 ± 1 kcal/mol

C[N:1](O)/C(=N/N)[SH:2] → C[NH+:1](O)/C(=N/N)[S-:2] ([1,3] hydrogen shift): broken S2-H3; formed N1-H3; barrier 26 ± 1 kcal/mol, energy change +1 ± 1 kcal/mol

CN([OH:1])/[C:2](=N/N)[SH:3] → CN([O-:1])[C:2]#[N+]N.[SH2:3] (loss of hydrogen sulfide): broken O1-H4, C2-S3; formed S3-H4; barrier 48 ± 1 kcal/mol, energy change +50 ± 1 kcal/mol

NC[CH:2](C=[CH2:1])[S:3][CH3:4] → NC/[CH:2]=C\[CH3:1].[S:3]=[CH2:4] (fragmentation): broken C2-S3, C4-H5; formed C1-H5; barrier 44 ± 1 kcal/mol, energy change +27 ± 1 kcal/mol

CS[CH:2](C=[CH2:1])[CH2:3][NH2:4] → CS/[CH:2]=C\[CH3:1].[CH2:3]=[NH:4] (fragmentation): broken C2-C3, N4-H5; formed C1-H5; barrier 50 ± 1 kcal/mol, energy change +20 ± 1 kcal/mol

C=C[CH:1](SC)[CH2:2][NH2:3] → C=C[C:1](SC)=[CH2:2].[NH3:3] (loss of ammonia): broken C1-H4, C2-N3; formed N3-H4; barrier 61 ± 1 kcal/mol, energy change +9 ± 1 kcal/mol

CSC(C[NH2:3])[CH:2]=[CH2:1] → CSC1C[NH:3][CH2:1][CH2:2]1 (rearrangement): broken N3-H4; formed C1-N3, C2-H4; barrier 98 ± 1 kcal/mol, energy change -11 ± 1 kcal/mol

C=C[CH:1](SC)[CH2:2][NH2:3] → C=C[CH2:1]SC.[CH2:2]=[NH:3] (fragmentation): broken C1-C2, N3-H4; formed C1-H4; barrier 100 ± 1 kcal/mol, energy change +22 ± 1 kcal/mol

C[C@H]1CO[C@@H](N)[C@@:2](C)([O:1]C)[CH2:3]1 → C[C@H]1CO[C@@H](N)[C:2](C)=[CH:3]1.C[OH:1] (loss of methanol): broken O1-C2, C3-H4; formed O1-H4; barrier 70 ± 1 kcal/mol, energy change +16 ± 1 kcal/mol

CO[C@@:1]1(C)[CH2:2][C@@H](C)CO[C@H:3]1N → CO/[C:1](C)=[CH:2]\C(C)CO[CH2:3]N (rearrangement): broken C1-C3, C2-H4; formed C3-H4; barrier 96 ± 2 kcal/mol, energy change +24 ± 1 kcal/mol

CO[C@@]1(C)C[C@@H](C)[CH2:1][O:2][C@H]1N → CO[C@@]1(C)C[C@@H](C)[CH-:1][OH+:2][C@H]1N ([1,2] hydrogen shift): broken C1-H3; formed O2-H3; barrier 97 ± 1 kcal/mol, energy change +83 ± 1 kcal/mol

CO[C@:1]1([CH3:2])[C@H](N)OC[C@H](C)[CH2:3]1 → CO[C:1]1=[CH:3][C@@H](C)CO[C@H]1N.[CH4:2] (loss of methane): broken C1-C2, C3-H4; formed C2-H4; barrier 98 ± 2 kcal/mol, energy change +18 ± 1 kcal/mol

CO[C@@]1(C)C[C@@H:1]([CH3:2])[CH2:3][O:4][C@H]1N → CO[C@@](C)(C[CH:1]=[CH2:2])[C@H](N)[OH+:4][CH2-:3] (rearrangement): broken C1-C3, C2-H5; formed O4-H5; barrier 112 ± 1 kcal/mol, energy change +105 ± 1 kcal/mol

CO[C@:1]12N=[CH:2]N[C@H]1O[CH2:3][O:4]2 → CO[C:1]1=N[CH2:2]NC1O[CH:3]=[O:4] (rearrangement): broken C1-O4, C3-H5; formed C2-H5; barrier 51 ± 1 kcal/mol, energy change -7 ± 1 kcal/mol

CO[C@]12N=C[NH:1][C@H:2]1[O:3]CO2 → COC1(OC[OH:3])N=C[N:1]=[CH:2]1 (rearrangement): broken N1-H4, C2-O3; formed O3-H4; barrier 58 ± 1 kcal/mol, energy change +17 ± 1 kcal/mol

C1O[C@@H]2N[CH:4]=N[C@:3]2([O:2][CH3:1])O1 → C1OC2N[CH2:4]N=[C:3]2O1.[CH2:1]=[O:2] (loss of formaldehyde): broken C1-H5, O2-C3; formed C4-H5; barrier 67 ± 1 kcal/mol, energy change +36 ± 1 kcal/mol

C1=N[C@@:3]2([O:2][CH3:1])[C@@H](N1)OC[O:4]2 → C1=N[C:3](=[O:2])C(OC[O:4][CH3:1])N1 (rearrangement): broken C1-O2, C3-O4; formed C1-O4; barrier 79 ± 1 kcal/mol, energy change +2 ± 1 kcal/mol

C[O:1][C@:2]12N=C[NH:3][C@H]1OCO2 → C1=[N:3]C2OCO[C:2]2=N1.C[OH:1] (loss of methanol): broken O1-C2, N3-H4; formed O1-H4; barrier 79 ± 1 kcal/mol, energy change +38 ± 1 kcal/mol

[O-][CH:1](c1ccc(F)c[cH:2]1)[CH2:3]C#[N:4] → [O-]/[CH:1]=C1\C=CC(F)=C[CH:2]1[N:4]=C=[CH2:3] ([3,3] sigmatropic shift): broken C1-C3; formed C2-N4; barrier 35 ± 1 kcal/mol, energy change +34 ± 1 kcal/mol

CCC/[C:1](CC)=C(/CO)[SH:2] → CCC[CH:1](CC)C(CO)=[S:2] (rearrangement): broken S2-H3; formed C1-H3; barrier 47 ± 1 kcal/mol, energy change -5 ± 1 kcal/mol

CCC/C(=C(\S)[CH2:2][OH:3])[CH2:1]C → CCC/C(C(S)=[CH2:2])=[CH:1]\C.[OH2:3] (loss of water): broken C1-H4, C2-O3; formed O3-H4; barrier 65 ± 1 kcal/mol, energy change +10 ± 1 kcal/mol

CCC/[C:1](CC)=[C:2](\S)C[OH:3] → CCC[C@@H:1](CC)[C@:2]1(S)C[O:3]1 (rearrangement): broken O3-H4; formed C1-H4, C2-O3; barrier 69 ± 1 kcal/mol, energy change +13 ± 1 kcal/mol